Computed reactions, easiest found (gas phase, no zero-point energy; products apart; ±0.7 kcal/mol)

Reactions of C=C(C)OC(C)(Cl)C#CF
* CC(=O)CC(F)=C=C(C)Cl, barrier 19.8 kcal/mol, ΔE = -37.2 kcal/mol
* C=C(C)OC(=C)C#CF.Cl, barrier 38.5 kcal/mol, ΔE = 17.6 kcal/mol